Lowest calculated barriers found (electronic energies, gas phase; relative to separate molecules; products apart, ions in contact; closed-shell steps only; from a machine-learned potential)

reaction, reaction energy, barrier (kJ/mol)
CPC(C#CC(C)(Cl)Cl)CN -> C=P.CC(Cl)(Cl)C=C=CCN | 111 ± 3 | 191 ± 3
CPC(C#CC(C)(Cl)Cl)CN -> CPC(CN)C(Cl)=C=C(C)Cl | -16 ± 3 | 199 ± 3
CPC(C#CC(C)(Cl)Cl)CN -> C=N.CPC=C=CC(C)(Cl)Cl | 72 ± 3 | 200 ± 3
CPC(C#CC(C)(Cl)Cl)CN -> C=C(Cl)C#CC(CN)PC.Cl | 60 ± 3 | 213 ± 3
CPC(C#CC(C)(Cl)Cl)CN -> CP1/C(=C/C(C)(Cl)Cl)C1CN | -47 ± 3 | 249 ± 9
CPC(C#CC(C)(Cl)Cl)CN -> C=N.CPCC#CC(C)(Cl)Cl | 95 ± 3 | 421 ± 3
CC#CC(C)=C(OC)OC -> C=O.CC#C/C(C)=C/OC | 59 ± 2 | 324 ± 9
CC#CC(C)=C(OC)OC -> C/C=C1\COC(OC)=C1C | -145 ± 2 | 330 ± 9
C=CC(CC)S(C)=O -> C/C=C\CC.C=S=O | 69 ± 2 | 168 ± 2
C=CC(CC)S(C)=O -> C=CC(CC)[S+]([CH2-])O | 117 ± 2 | 215 ± 2
C=CC(CC)S(C)=O -> C=C[C-](CC)[S+](C)O | 98 ± 2 | 219 ± 2
C/C(O)=N/CN.C=C(PC)SC -> CPC(CN(CN)C(C)=O)SC | -109 ± 4 | 165 ± 4
C/C(O)=N/CN.C=C(PC)SC -> CPC(C)(NC/N=C(/C)O)SC | -57 ± 4 | 247 ± 4
C/C(O)=N/CN.C=C(PC)SC -> C/C(O)=[N+](\C)CN.C=C([S-])PC | 59 ± 4 | 299 ± 4
CC1(N)C=C[C]N1N -> C/C(N)=C\C=C=NN | -43 ± 2 | 91 ± 2
CC1(N)C=C[C]N1N -> C/C(N)=C/C=C=NN | -53 ± 2 | 132 ± 2
CC1(N)C=C[C]N1N -> C[C@]1(N)C=C[C@@H]2NN21 | -78 ± 2 | 252 ± 3
[SiH3]C/C=C\Br -> C=CC([SiH3])Br | 6 ± 1 | 210 ± 2
[SiH3]C/C=C\Br -> BrCC1C[SiH2]1 | 34 ± 1 | 241 ± 2
[SiH3]C/C=C\Br -> C=CC[SiH2]Br | -146 ± 2 | 286 ± 2
[SiH3]C/C=C\Br -> C=C([SiH3])CBr | 4 ± 1 | 288 ± 2
[SiH3]C/C=C\Br -> C=C(Br)C[SiH3] | -1 ± 1 | 356 ± 2
[SiH3]C/C=C\Br -> [H][H].[SiH2]=C/C=C\Br | 211 ± 1 | 366 ± 2
CCO/C(F)=C1/CCS1 -> C=C.O=C(F)C1CCS1 | -24 ± 3 | 154 ± 3
CCO/C(F)=C1/CCS1 -> CCOC1=C(F)CCS1 | -41 ± 3 | 369 ± 3
C=CCOCCCl -> C=CC.O=CCCl | 20 ± 2 | 192 ± 2
C=CCOCCCl -> C=CCOC=C.Cl | 59 ± 2 | 265 ± 2
C=CCOCCCl -> C=CCOC(C)Cl | -29 ± 2 | 277 ± 2
C=CCOCCCl -> ClC1CCCOC1 | -105 ± 2 | 313 ± 2
C=CCOCCCl -> C=C=C.OCCCl | 101 ± 2 | 340 ± 2